Calculated relative energies of isomers, eV (gas phase, electronic energies; best shapes found)

C=C1C[C@](C)(Br)C[C@H]1C < C=C1C[C@H](C)[C@H](Br)[C@H]1C < C[C@@H]1C[C@@]2(Br)C[C@]1(C)C2 < C=C(Br)CC(C)C(=C)C
0.00, 0.09 ± 0.03, 0.38 ± 0.03, 0.85 ± 0.03

---

C/C=C/C=C/CCC < C/C=C\C=C\CCC < CC/C=C\C1CCC1
0.00, 0.06 ± 0.01, 0.46 ± 0.01

---

C[C@H]1C=NC[C@H]1PO < C=C1PO[C@H](N)[C@H]1C < C[C@H](C=N)[C@H]1CP1O < C/C(=P/O)C(C)C=N < C=C(PO)/C(C)=C\N < C=C(PO)C(C)C=N < C=C([P-]O)C(C)C=[NH2+]
0.00, 0.02 ± 0.02, 0.32 ± 0.02, 0.33 ± 0.02, 0.48 ± 0.02, 0.56 ± 0.02, 2.04 ± 0.03

---

CS/C(F)=C\CC(=O)OC=O < CS/C(F)=C1\CC(=O)OCO1 < CS/C(F)=C(\CC=O)OC=O < CS/C(F)=C1\C=C(O)OCO1 < CS/C(F)=C(\C=C=O)OCO
0.00, 0.32 ± 0.03, 0.66 ± 0.03, 0.86 ± 0.03, 1.47 ± 0.03

---

NC1=C(F)CC[SiH2]C1 < CC(=N)C1(F)CC[SiH2]1 < C=C(N)/C(F)=C\C[SiH3] < N[C@]12C[SiH2][C@H]1C[C@H]2F < C[SiH2]CCC(F)=C=N < [NH3+]C1=C(F)CC[SiH2][CH-]1
0.00, 0.90 ± 0.02, 1.15 ± 0.02, 1.16 ± 0.02, 1.46 ± 0.02, 2.53 ± 0.02

---

C=NC(C=O)SC=N < C=N[C@H](C=O)[C@H]1NS1 < C=N/C=C/OSC=N < C=N/C=C/O/N=C/S < C=N/C=C/ONC=S
0.00, 0.66 ± 0.02, 0.89 ± 0.02, 1.66 ± 0.02, 1.71 ± 0.02

---

CC(=N)C=C=C=CF < NC1=CC(=C=CF)C1 < C=C(N)C=C=C=CF < NC1=CC1C#CCF
0.00, 0.11 ± 0.02, 0.12 ± 0.02, 1.24 ± 0.02

---

C=C1CN(N)/C1=C\C < C=C1C[N+](=N)[C-]1CC < C=C1[C@H]2N(N)[C@@]12CC < C=C1C=[N+](N)[C-]1CC < [CH]N(N)C(=C=C)CC
0.00, 0.12 ± 0.02, 1.49 ± 0.02, 1.64 ± 0.02, 1.84 ± 0.02

---

O=C1CC(C2CCC2)C(=O)N1 < O=C1N=C(O)CC1C1CCC1 < O=C1CC(C2CCC2)C(O)=N1 < N=C1OC(=O)CC1C1CCC1 ≈ N=C1CC(C2CCC2)C(=O)O1 < CC(C(=O)N=C=O)C1CCC1 < O=C=NC(=O)CCC1CCC1 < O=C1NC(O)=CC1C1CCC1
0.00, 0.70 ± 0.03, 0.71 ± 0.03, 0.78 ± 0.03, 0.78 ± 0.03, 0.79 ± 0.03, 0.83 ± 0.03, 1.07 ± 0.03

---

CSC1CC(=O)NC1=O < O=C1N[C@]2(O)CS[C@H]1C2 < CSC1CC(O)=NC1=O < CSC1CC(=O)N=C1O < CSC(C)C(=O)N=C=O < CSC1=C(O)NC(=O)C1 < CSC1C=C(O)NC1=O < CSC(=C=O)CC(N)=O < CSC(C=C=O)C(N)=O
0.00, 0.49 ± 0.03, 0.69 ± 0.03, 0.74 ± 0.03, 0.76 ± 0.03, 0.81 ± 0.03, 1.03 ± 0.03, 1.39 ± 0.03, 1.42 ± 0.03